Calculated reactions (gas phase, no zero-point energy; closed-shell steps only; from a machine-learned potential)

**C#CC/C=C/C(=O)OCS**

| product | barrier (kcal/mol) |
|---|---|
| C#CC/C=C/C(=O)O.C=S | 53 ± 1 |
| SCOC1=CC2CC2=CO1 | 61 ± 1 |


**C[C@@]1(F)O[C@H]1[C@H](Br)CN**

| product | barrier (kcal/mol) |
|---|---|
| Br.C[C@@]1(F)O[C@H]1/C=C/N | 56 ± 1 |
| CC(=O)[C@H](F)[C@H](Br)CN | 57 ± 1 |
| Br.CC1(F)O/C1=C/CN | 65 ± 2 |
| C=C1O[C@H]1[C@H](Br)CN.F | 66 ± 1 |
| C=C(F)[C@@H](O)[C@H](Br)CN | 67 ± 1 |
| CC(O)(F)/C=C(/Br)CN | 67 ± 1 |